Calculated relative energies of isomers, kJ/mol (electronic energies, gas phase; best shapes found; ±3 kJ/mol)

| isomer | energy |
|---|---|
| C/C=C1/C[C@@H](O)C[C@H]1F | 0 |
| C/C=C(/C)C(F)CC=O | 34 |
| C=C(CC)C(F)CC=O | 41 |